Calculated reactions, lowest barriers found (gas phase, electronic energies; products apart; machine-learned potential, ±2 kJ/mol)

From C/C(N)=C/C(N)F

| product | reaction energy (kJ/mol) | barrier (kJ/mol) |
|---|---|---|
| CC(=N)/C=C/N.F | +53 | 65 |
| C/C(N)=C/C=N.F | +29 | 159 |
| CC(=N)/C=C/F.N | +93 | 178 |
| CC(=N)CC(N)F | -4 | 299 |
| CC(=N)CC=N.F | +66 | 317 |